Computed reactions and barriers (gas phase, electronic energies; reactants and products apart; closed-shell steps only)

COC[Si:1](C)(C)[Cl:2].F[B:3](F)[F:4]>>COC[Si:1](C)(C)[F:4].F[B:3](F)[Cl:2]
broken Si1–Cl2, B3–F4; formed Si1–F4, Cl2–B3
energy change 0.26 ± 0.03 eV   barrier 1.10 ± 0.03 eV

COC[Si](C)(Cl)[CH3:1].F[B:2](F)[F:3]>>COC[Si](C)(Cl)[CH2:1][B:2](F)F.[FH:3]
broken C1–H4, B2–F3; formed C1–B2, H4–F3
energy change 1.05 ± 0.03 eV   barrier 2.40 ± 0.03 eV

CO[CH2:1][Si](C)(C)Cl.F[B:2](F)[F:3]>>CO[CH:1]([Si](C)(C)Cl)[B:2](F)F.[FH:3]
broken C1–H4, B2–F3; formed C1–B2, H4–F3
energy change 1.32 ± 0.03 eV   barrier 2.53 ± 0.03 eV

C[Si](C)(Cl)CO[CH3:1].F[B:2](F)[F:3]>>C[Si](C)(Cl)CO[CH2:1][B:2](F)F.[FH:3]
broken C1–H4, B2–F3; formed C1–B2, H4–F3
energy change 1.43 ± 0.03 eV   barrier 2.79 ± 0.03 eV

CC1=C(S)[CH2:1][S:2]1>>CC(C(S)=[CH2:1])=[S:2]
broken C1–S2
energy change -0.04 ± 0.02 eV   barrier 1.21 ± 0.02 eV

C[C:1]1=[C:2]([SH:3])CS1>>C[C@:1]12SC[C@H:2]1[S:3]2
broken S3–H4; formed C1–S3, C2–H4
energy change 0.13 ± 0.02 eV   barrier 1.83 ± 0.02 eV

C1SC([CH3:1])=C1[SH:2]>>C1SC(=[CH2:1])C1=[S:2].[H:3][H:4]
broken C1–H3, S2–H4; formed H3–H4
energy change 1.39 ± 0.02 eV   barrier 2.45 ± 0.02 eV

C1=[CH:2]C[CH:3]=C1.C[Si](C)(Cl)[CH2:1]Cl>>C[Si](C)(Cl)[C@H:1](Cl)[C@H:2]1C=C[CH2:3]C1
broken C1–H4; formed C1–C2, H4–C3
energy change -0.85 ± 0.03 eV   barrier 2.21 ± 0.03 eV

C1=C[CH:3]=[CH:4]C1.C[Si](C)(Cl)[CH2:1][Cl:2]>>C[Si](C)(Cl)[C@H:1]1[C@@H:3]2C=CC[C@H:4]12.[ClH:2]
broken C1–Cl2, C1–H5; formed C1–C3, C1–C4, Cl2–H5
energy change 0.04 ± 0.03 eV   barrier 2.65 ± 0.03 eV

C1=[CH:3]C[CH:4]=C1.C[Si](C)(Cl)[CH2:1][Cl:2]>>C[Si](C)(Cl)[CH2:1][C@H:3]1C=C[C@@H:4]([Cl:2])C1
broken C1–Cl2; formed C1–C3, Cl2–C4
energy change -0.92 ± 0.03 eV   barrier 2.86 ± 0.04 eV

C1=C[CH:2]=[CH:3]C1.C[Si](Cl)(CCl)[CH3:1]>>C[Si](Cl)(CCl)[CH2:1][CH:3]1CC=C[CH2:2]1
broken C1–H4; formed C1–C3, H4–C2
energy change -0.69 ± 0.03 eV   barrier 3.76 ± 0.04 eV

C(C=[CH2:3])=[CH2:2].C[Si](Cl)(CC1CO1)[CH3:1]>>C[Si@](Cl)(C[C@@H]1CO1)[CH2:1][CH2:3]/C=C\[CH3:2]
broken C1–H4; formed C1–C3, H4–C2
energy change -0.76 ± 0.04 eV   barrier 2.44 ± 0.09 eV